Isomers, calculated energies in eV (gas phase, electronic energies; best shapes found; machine-learned potential, ±0.03 eV)

CPNCC=N  0.00
CP/N=C\CN  0.09
C/P=N/CCN  0.11
CN1C(N)P1C  0.38
CPN1CC1N  0.56
CP[NH+]1[CH-]C1N  2.63

NC/N=C1/CCC(Br)CO1  0.00
NCNC1=CCC(Br)CO1  0.19
NC[N-]C1=CCC(Br)C[OH+]1  3.08

Fc1ccc(N2CC2)cc1  0.00
C=C/N=C1/C=CC(F)=CC1  0.42
FC12C=CC(=NCC1)C=C2  1.90
F[C@@H]1C=C[C@]2(C=C1)[C@H]1CN12  1.92

CCc1n[nH]cc1O  0.00
CCC1=NNCC1=O  0.34
CCC1N=NCC1=O  0.76
CCC1=C([O-])CN=[NH+]1  1.03
CCC1=NN2CC12O  2.64
CC/C(N=N)=C1/CO1  2.72

C[C@H](SCC(=N)N)[C@@](C)(O)F  0.00
C[C@H](SC=C(N)N)[C@@](C)(O)F  0.29
C[C@H](S/C=C(\[NH-])[NH3+])[C@@](C)(O)F  2.00

B/N=C\c1ccncc1  0.00
[BH3-][N+]#Cc1ccncc1  1.01
[BH2-]1[NH+]=C1c1ccncc1  1.34
BN=C=C1C=CN=CC1  1.55